Calculated reactions, lowest barriers found (gas phase, electronic energies; products apart, ions in contact; closed-shell steps only)

Reactant: C[C@@H]1CC(=O)OC(=C=O)[C@@H]1O
Product: C[C@@H]1CC(=O)O[C@H]1C(O)=C=O
Reaction energy: -5.3 ± 0.4 kcal/mol
Barrier: 53.6 ± 0.4 kcal/mol

Reactant: C[C@@H]1CC(=O)OC(=C=O)[C@@H]1O
Product: CC(C=O)CC(=O)OC#CO
Reaction energy: 41.9 ± 0.4 kcal/mol
Barrier: 55.4 ± 0.4 kcal/mol

Reactant: C[C@@H]1CC(=O)OC(=C=O)[C@@H]1O
Product: CC(C=O)CC(=O)OC=C=O
Reaction energy: 5.0 ± 0.4 kcal/mol
Barrier: 60.4 ± 0.5 kcal/mol

Reactant: C[C@@H]1CC(=O)OC(=C=O)[C@@H]1O
Product: C[C@H](C=C=O)[C@@H](O)C(=O)C=O
Reaction energy: 9.5 ± 0.4 kcal/mol
Barrier: 67.7 ± 0.5 kcal/mol

Reactant: C[C@@H]1CC(=O)OC(=C=O)[C@@H]1O
Product: CC(CC(=O)O)C(O)=C=C=O
Reaction energy: -7.4 ± 0.4 kcal/mol
Barrier: 87.0 ± 0.5 kcal/mol

Reactant: C[C@@H]1CC(=O)OC(=C=O)[C@@H]1O
Product: CCCC(=O)OC(=C=O)C=O
Reaction energy: 2.1 ± 0.4 kcal/mol
Barrier: 90.0 ± 0.4 kcal/mol

Reactant: OC1OC(=S)O1
Product: O=C=S.O=CO
Reaction energy: -32.5 ± 0.4 kcal/mol
Barrier: 21.5 ± 0.4 kcal/mol

Reactant: C[C@@H](N)[C@]1(O)NO[C@@]1(C)Cl
Product: C[C@@H](N)C(=O)[C@](C)(Cl)ON
Reaction energy: -1.1 ± 0.7 kcal/mol
Barrier: 46.0 ± 0.7 kcal/mol

Reactant: CC(O)CSC1(F)CSC1
Product: CC(O)CSC1=CSC1.F
Reaction energy: 13.3 ± 0.7 kcal/mol
Barrier: 46.3 ± 0.7 kcal/mol

Reactant: CC(O)CSC1(F)CSC1
Product: C/C=C/SC1(F)CSC1.O
Reaction energy: 13.9 ± 0.7 kcal/mol
Barrier: 64.1 ± 0.7 kcal/mol

Reactant: CC(O)CSC1(F)CSC1
Product: C/C=C\SC1(F)CSC1.O
Reaction energy: 13.8 ± 0.7 kcal/mol
Barrier: 68.0 ± 0.7 kcal/mol

Reactant: CC(O)CSC1(F)CSC1
Product: C=CCSC1(F)CSC1.O
Reaction energy: 17.3 ± 0.7 kcal/mol
Barrier: 73.4 ± 0.7 kcal/mol

Reactant: CC(O)CSC1(F)CSC1
Product: C=C(C)O.FC1(S)CSC1
Reaction energy: 19.9 ± 0.7 kcal/mol
Barrier: 76.7 ± 0.7 kcal/mol

Reactant: CC(O)CSC1(F)CSC1
Product: CC=O.CSC1(F)CSC1
Reaction energy: 15.5 ± 0.7 kcal/mol
Barrier: 92.8 ± 0.7 kcal/mol

Reactant: CC(O)CSC1(F)CSC1
Product: C.O=CCSC1(F)CSC1
Reaction energy: 15.4 ± 0.7 kcal/mol
Barrier: 95.3 ± 2.1 kcal/mol

Reactant: OCC[CH+]/C=C\CF
Product: FCC1C=CCC[OH+]1
Reaction energy: -16.0 ± 0.6 kcal/mol
Barrier: 11.7 ± 0.6 kcal/mol

Reactant: OCC[CH+]/C=C\CF
Product: C=C/C=C\CF.C=[OH+]
Reaction energy: 21.1 ± 0.6 kcal/mol
Barrier: 25.9 ± 0.6 kcal/mol

Reactant: OCC[CH+]/C=C\CF
Product: CC(C=[OH+])/C=C\CF
Reaction energy: -15.1 ± 0.6 kcal/mol
Barrier: 26.7 ± 0.6 kcal/mol

Reactant: OCC[CH+]/C=C\CF
Product: [OH+]=CC/C=C\CCF
Reaction energy: -18.0 ± 0.6 kcal/mol
Barrier: 27.2 ± 0.6 kcal/mol

Reactant: OCC[CH+]/C=C\CF
Product: [OH+]=CC/C=C/CCF
Reaction energy: -18.3 ± 0.6 kcal/mol
Barrier: 64.8 ± 0.7 kcal/mol

Reactant: CCC(C)(C#N)CF
Product: C=C.CC(=C=N)CF
Reaction energy: 52.8 ± 0.6 kcal/mol
Barrier: 72.2 ± 0.6 kcal/mol

Reactant: CCC(C)(C#N)CF
Product: C/C=C(/C)CF.[C-]#[NH+]
Reaction energy: 44.9 ± 0.6 kcal/mol
Barrier: 91.1 ± 0.6 kcal/mol

Reactant: CCC(C)(C#N)CF
Product: CC1(CF)[C]NCC1
Reaction energy: 37.5 ± 0.6 kcal/mol
Barrier: 91.4 ± 0.6 kcal/mol

Reactant: CCC(C)(C#N)CF
Product: C/C=C(\C)CF.[C-]#[NH+]
Reaction energy: 44.0 ± 0.6 kcal/mol
Barrier: 91.9 ± 0.6 kcal/mol

Reactant: CCC(C)(C#N)CF
Product: CC1(CF)CCC1=N
Reaction energy: 20.2 ± 0.6 kcal/mol
Barrier: 104.8 ± 0.6 kcal/mol

Reactant: CC(=O)C(C)O/C=C(\N)SN
Product: CC1=C(C)OC(N)(SN)CO1
Reaction energy: -3.5 ± 0.8 kcal/mol
Barrier: 58.5 ± 0.8 kcal/mol

Reactant: CC(=O)C(C)O/C=C(\N)SN
Product: C=CO/C=C(\N)SN.CC=O
Reaction energy: 28.6 ± 0.8 kcal/mol
Barrier: 91.3 ± 0.8 kcal/mol

Reactant: CC(=O)C(C)O/C=C(\N)SN
Product: CC(=O)[C@@H]1C[C@H]([C@H](N)SN)O1
Reaction energy: 4.0 ± 0.8 kcal/mol
Barrier: 98.6 ± 0.8 kcal/mol

Reactant: CC(C)C(N)(N)CS
Product: CC(C)C(=N)CS.N
Reaction energy: 11.6 ± 0.6 kcal/mol
Barrier: 58.3 ± 0.6 kcal/mol

Reactant: CC(C)C(N)(N)CS
Product: CC(C)C(=N)N.CS
Reaction energy: 9.8 ± 0.6 kcal/mol
Barrier: 69.7 ± 0.6 kcal/mol

Reactant: CC(C)C(N)(N)CS
Product: CC(C)=C(N)CS.N
Reaction energy: 14.0 ± 0.6 kcal/mol
Barrier: 75.3 ± 0.6 kcal/mol

Reactant: CC(C)C(N)(N)CS
Product: C=S.CC(C)C(N)N
Reaction energy: 29.8 ± 0.6 kcal/mol
Barrier: 76.0 ± 0.6 kcal/mol

Reactant: CCC(C)(C)OCNC
Product: C=NC.CCC(C)(C)O
Reaction energy: 12.4 ± 0.6 kcal/mol
Barrier: 52.1 ± 0.6 kcal/mol

Reactant: CCC(C)(C)OCNC
Product: C=C(C)CC.CNCO
Reaction energy: 16.6 ± 0.6 kcal/mol
Barrier: 64.9 ± 0.6 kcal/mol

Reactant: CCC(C)(C)OCNC
Product: C=O.CCC(C)(C)NC
Reaction energy: 15.8 ± 0.6 kcal/mol
Barrier: 72.5 ± 0.6 kcal/mol

Reactant: CCC(C)(C)OCNC
Product: C=N.CCC(C)(C)OC
Reaction energy: 20.7 ± 0.6 kcal/mol
Barrier: 83.0 ± 0.6 kcal/mol

Reactant: CC1SC(C)(C)C1=O
Product: C=CC(=O)C(C)(C)S
Reaction energy: 8.2 ± 0.6 kcal/mol
Barrier: 61.1 ± 2.1 kcal/mol

Reactant: CC1SC(C)(C)C1=O
Product: C=C(C)C(=O)C(C)S
Reaction energy: 7.7 ± 0.6 kcal/mol
Barrier: 63.8 ± 2.1 kcal/mol

Reactant: CC1SC(C)(C)C1=O
Product: CC(=S)C(=O)C(C)C
Reaction energy: 5.2 ± 0.6 kcal/mol
Barrier: 68.2 ± 0.6 kcal/mol

Reactant: CC1SC(C)(C)C1=O
Product: CC1=C(O)C(C)(C)S1
Reaction energy: 13.9 ± 0.6 kcal/mol
Barrier: 82.1 ± 0.6 kcal/mol

Reactant: CC1SC(C)(C)C1=O
Product: CC1(C)SCCC1=O
Reaction energy: -10.7 ± 0.6 kcal/mol
Barrier: 89.5 ± 2.1 kcal/mol

Reactant: C=C=C1[C@@H](C)[C@@H]1N=C
Product: CC1C#CCCN=C1
Reaction energy: -8.2 ± 0.6 kcal/mol
Barrier: 29.5 ± 0.6 kcal/mol

Reactant: C=C=C1[C@@H](C)[C@@H]1N=C
Product: C=CC(C#CC)N=C
Reaction energy: -14.1 ± 0.6 kcal/mol
Barrier: 41.0 ± 0.6 kcal/mol

Reactant: C=C=C1[C@@H](C)[C@@H]1N=C
Product: C=C1CN=C/C1=C\C
Reaction energy: -53.9 ± 0.6 kcal/mol
Barrier: 41.1 ± 0.6 kcal/mol

Reactant: C=C=C1[C@@H](C)[C@@H]1N=C
Product: C=C=C=C(C)/C=N\C
Reaction energy: -9.7 ± 0.6 kcal/mol
Barrier: 43.0 ± 2.1 kcal/mol

Reactant: COCO/C(CCO)=[O+]\C
Product: C=C/C(OCOC)=[O+]/C.O
Reaction energy: 8.9 ± 0.4 kcal/mol
Barrier: 54.2 ± 0.4 kcal/mol

Reactant: COCO/C(CCO)=[O+]\C
Product: COC1=[O+]CC1.COCO
Reaction energy: 19.7 ± 0.4 kcal/mol
Barrier: 55.7 ± 0.4 kcal/mol

Reactant: COCO/C(CCO)=[O+]\C
Product: COCO[C][O+](C)CCO
Reaction energy: 70.0 ± 0.4 kcal/mol
Barrier: 100.4 ± 0.4 kcal/mol